Isomers by computed energy, eV (electronic energies, gas phase; best shapes found; from a machine-learned potential, ±0.03 eV)

C[C@@]12CC[C@@](F)(S1)[C@H](PBr)C2  0.00
CC1=CC[C@](F)(PBr)[C@@H](S)C1  0.35
C[C@]12CC[C@](F)(PBr)[C@H](C1)S2  0.48
C=C1CC[C@](F)(PBr)[C@@H](S)C1  0.66
C=CC(F)(CCC(C)=S)PBr  1.32

CC1=NCC(C)(O)CS1  0.00
C[C@]12CN[C@](C)(O1)SC2  0.07
C=C1NCC(C)(O)CS1  0.43
C=C(NCC(C)=O)SC  0.76
C=C=NCC(C)(O)CS  1.42
C#CNCC(C)(O)CS  2.07
CC12C[NH2+][C-](CO1)SC2  2.46